Computed reactions, easiest found (electronic energies, gas phase; reactants and products apart; closed-shell steps only; from a machine-learned potential)

**CC1=C2NC12.COC1(Cl)CS1**

| product | reaction energy (eV) | barrier (eV) |
|---|---|---|
| CO[C@](Cl)(C[S-])[C@@H]1[NH+]=C=C1C | -0.21 ± 0.09 | 1.75 ± 0.09 |

* * *

**CC(C)=C(O)C1CC1**

| product | reaction energy (eV) | barrier (eV) |
|---|---|---|
| CC(C)C(=O)C1CC1 | -0.60 ± 0.01 | 2.51 ± 0.02 |

* * *

**CN1C=C(CON)N1**

| product | reaction energy (eV) | barrier (eV) |
|---|---|---|
| C/N=C/C(=N)CON | -1.81 ± 0.03 | 0.99 ± 0.02 |
| CN1C=C(C=O)N1.N | -1.55 ± 0.02 | 3.21 ± 0.02 |

* * *

**CCC1=NC(CO)=NC1**

| product | reaction energy (eV) | barrier (eV) |
|---|---|---|
| CCC1C=NC(CO)=N1 | 0.18 ± 0.03 | 1.27 ± 0.03 |
| CCc1c[nH]c(CO)n1 | -0.49 ± 0.03 | 1.75 ± 0.03 |
| C=O.[C-]#[N+]CC(=N)CC | 2.06 ± 0.03 | 3.44 ± 0.03 |
| CCC1=N/C(=C\O)NC1 | 0.42 ± 0.03 | 3.45 ± 0.03 |
| C/C=C1/CNC(CO)=N1 | 0.29 ± 0.03 | 3.74 ± 0.03 |

* * *

**C=C1C=CCC(=C)O1**

| product | reaction energy (eV) | barrier (eV) |
|---|---|---|
| C=C=C/C=C\C(=C)O | 1.02 ± 0.02 | 3.42 ± 0.02 |

* * *

**C[C@]1(C=C=S)N2C[C@]21Cl**

| product | reaction energy (eV) | barrier (eV) |
|---|---|---|
| C/C(=C/C=S)C1(Cl)C=N1 | -0.53 ± 0.03 | 1.32 ± 0.03 |
| CC(Cl)(C=C=S)C1=NC1 | -0.31 ± 0.03 | 1.41 ± 0.03 |
| C=N/C(Cl)=C(/C)C=C=S | -1.40 ± 0.03 | 1.50 ± 0.03 |
| C=C(Cl)/N=C(\C)C=C=S | -1.39 ± 0.03 | 1.61 ± 0.03 |
| C=NC1(Cl)C(=S)C=C1C | -1.25 ± 0.03 | 1.87 ± 0.03 |

* * *

**CB1CN[C@H]2C[C@@]12C(C)C**

| product | reaction energy (eV) | barrier (eV) |
|---|---|---|
| CBCNC1CC1=C(C)C | 1.60 ± 0.03 | 1.96 ± 0.03 |
| CC(C)C12C3[NH2+]C[B-]1(C)C32 | 1.18 ± 0.03 | 2.74 ± 0.03 |
| C=N[C@H]1C[C@]1(BC)C(C)C | 0.84 ± 0.03 | 2.97 ± 0.03 |
| CB1C=NCCC1C(C)C | -0.38 ± 0.03 | 3.21 ± 0.03 |
| CB1CNCC=C1C(C)C | -0.36 ± 0.03 | 3.44 ± 0.03 |

* * *

**CCCC(Cl)=C=C(C)F**

| product | reaction energy (eV) | barrier (eV) |
|---|---|---|
| C=C(F)C#CCCC.Cl | 0.70 ± 0.03 | 1.99 ± 0.03 |
| CCC=C=C=C(C)F.Cl | 1.03 ± 0.03 | 2.50 ± 0.03 |
| CC#C/C(Cl)=C/CC.F | 0.39 ± 0.03 | 2.77 ± 0.03 |
| CC#C/C(Cl)=C\CC.F | 0.38 ± 0.03 | 2.88 ± 0.03 |
| CCC(Cl)C=C=C(C)F | -0.01 ± 0.03 | 3.56 ± 0.03 |
| C.CC/C=C(\Cl)C#CF | 1.68 ± 0.03 | 4.44 ± 0.03 |